Loss of hydrogen bromide: 12 computed examples (electronic energies, gas phase; products apart; closed-shell steps only; machine-learned potential)

(barrier, reaction energy; kcal/mol)
- CS[C@H](C)[C@@](O)(Cl)Br → Br.CSC(C)C(=O)Cl: 23.8 ± 0.6, -1.5 ± 0.6
- O[C@H]1N[C@H]1Br → Br.N=CC=O: 27.6 ± 0.4, -3.4 ± 0.4
- C=N[C@H](N)O[C@@](Br)(CC)CN → Br.C=NC(N)O/C(=C\C)CN: 28.9 ± 0.8, 23.4 ± 0.8
- CS[C@H](C)[C@@](O)(Cl)Br → Br.CS/C(C)=C(\O)Cl: 30.9 ± 0.6, 12.9 ± 0.6
- COC1(Br)CSC1 → Br.COC1=CSC1: 36.0 ± 0.5, 21.7 ± 0.5
- CCOC(C)Br → Br.C=COCC: 37.5 ± 0.4, 22.9 ± 0.4
- N[C@H]1C=CC[C@]1(S)Br → Br.NC1C=CCC1=S: 39.6 ± 0.6, 13.7 ± 0.6
- C/C(=C/CF)C(C)Br → Br.C/C=C(C)/C=C/F: 40.1 ± 0.6, 17.1 ± 0.6
- CC(Br)O/C(CCl)=N/C=O → Br.C=CO/C(CCl)=N/C=O: 50.2 ± 0.7, 23.2 ± 0.7
- C=CN(CC)[C@H](O)[C@H](C)Br → Br.C=CN(CC)/C(O)=C\C: 57.8 ± 0.7, 18.1 ± 0.7
- C/C(Br)=C/N → Br.C=C=CN: 63.9 ± 0.4, 38.7 ± 0.4
- CCOC(C)Br → Br.CC1CCO1: 71.8 ± 0.4, 26.6 ± 0.4